Calculated barriers (gas phase, electronic energies; relative to separate molecules; machine-learned potential, ±0.5 kcal/mol)

Reactant: C=C=CS.CN
Product: C=[C-]C(S)[NH2+]C
Barrier: 38 kcal/mol

Reactant: C=C=CS.CN
Product: CN/C=C(\C)S
Barrier: 64 kcal/mol

Reactant: C=C=C[SiH3].CN
Product: C=C=C.CN[SiH3]
Barrier: 36 kcal/mol

Reactant: C=C=C[SiH3].CN
Product: C=C=C[SiH2]NC.[H][H]
Barrier: 39 kcal/mol

Reactant: BC.C#CCC=C=C
Product: C#CCCC(=C)BC
Barrier: -4 kcal/mol

Reactant: BC.C#CCC=C=C
Product: BCC(=C)CC=C=C
Barrier: 69 kcal/mol